Computed reactions, easiest found (electronic energies, gas phase; products apart)

O=C1CCC1c1cccs1

| product | barrier (kcal/mol) | reaction energy (kcal/mol) |
|---|---|---|
| C=C.O=C=Cc1cccs1 | 44 ± 1 | 28 ± 1 |
| O=CC1(c2cccs2)CC1 | 63 ± 1 | 5 ± 1 |
| O=C=CC/C=C1\CC=CS1 | 70 ± 1 | 22 ± 1 |
| O=C1CCC=C2C=CC1S2 | 73 ± 2 | 28 ± 1 |
| O=C[C@H]1C[C@@H]1c1cccs1 | 79 ± 1 | 5 ± 1 |
| O=C1CC/C1=C1/C=CCS1 | 93 ± 1 | 8 ± 1 |